Ring closure (ring of 5), calculated reaction energy (gas phase, no zero-point energy; closed-shell steps only)

(reaction energy; kcal/mol)
C#C/C(C=S)=N\NCN=C=O → O=C=NCN[N-]C1=C=C[S+]=C1: 16.7 ± 0.8
C=CC(=S)C(=S)C=C → C=CC1=[S+]CC=C1[S-]: 3.1 ± 2.1
C=C/C(=C\CC)CNC → CC[CH-]C1=CC[NH+](C)C1: 44.0 ± 0.6
C=C(S)C1=NC1=O → SC1=C2N=C2OC1: 65.7 ± 0.5